Calculated barriers (gas phase, electronic energies; relative to separate molecules; from a machine-learned potential)

C=C(NC)SN.FCC1=NCN1

| product | barrier (kJ/mol) | kind |
|---|---|---|
| C=C(SN)N(C)C1(CF)NCN1 | 179 ± 4 | addition |
| CNC1(SN)CC(CF)=NCN1 | 210 ± 4 |  |

NCNOC(O)S

| product | barrier (kJ/mol) | kind |
|---|---|---|
| NCNO.OC=S | 165 ± 2 |  |
| NCNOC=O.S | 167 ± 2 | loss of hydrogen sulfide |
| NCNOC=S.O | 169 ± 2 | loss of water |
| NCNO.O=CS | 201 ± 2 |  |
| NCN[O-].OC=[SH+] | 249 ± 9 | dissociation |